Calculated reactions (gas phase, electronic energies; relative to separate molecules; closed-shell steps only; from a machine-learned potential)

reactant: C/N=C(\N)C[BH2-:1][N+:2]1(C)[NH:3][CH:4]1F
product: C/N=C(\N)C[BH2-:1][NH:3]/[N+:2](C)=[CH:4]\F
bonds: broken B1–N2, N3–C4; formed B1–N3
barrier: 71 ± 2 kcal/mol


reactant: CO[C:1](C(C)(C)C[PH:3]F)=[O:2]
product: CO[CH:1]1C(C)(C)C[P:3](F)[O:2]1
bonds: broken P3–H4; formed C1–H4, O2–P3
barrier: 52 ± 1 kcal/mol

reactant: CO[C:1](C(C)(C)C[PH:3]F)=[O:2]
product: CO[C:1]1([OH:2])C(C)(C)C[P:3]1F
bonds: broken P3–H4; formed C1–P3, O2–H4
barrier: 58 ± 1 kcal/mol

reactant: CC(C)(C[PH:3]F)[C:2](=O)[O:1]C
product: CC(C)(C[P:3](F)[O:1]C)[CH:2]=O
bonds: broken O1–C2, P3–H4; formed O1–P3, C2–H4
barrier: 59 ± 1 kcal/mol

reactant: COC(=O)C(C)(C)[CH2:1][PH:2][F:3]
product: COC(=O)C(C)(C)[CH:1]=[PH:2].[FH:3]
bonds: broken C1–H4, P2–F3; formed F3–H4
barrier: 68 ± 1 kcal/mol

reactant: CC(C)(C[PH:3]F)[C:2](=O)[O:1]C
product: CC1(C)C[P:3](F)[C:2]1=O.C[OH:1]
bonds: broken O1–C2, P3–H4; formed O1–H4, C2–P3
barrier: 73 ± 1 kcal/mol

reactant: CC(C)(C[PH:3]F)C(=O)[O:2][CH3:1]
product: CC1(C)C[P:3](F)[O:2]C1=O.[CH4:1]
bonds: broken C1–O2, P3–H4; formed C1–H4, O2–P3
barrier: 81 ± 1 kcal/mol


reactant: C[S:2][CH:1]1C(=O)C=CC([O-])=C1Br
product: C[S-:2].O=C1C=CC(=O)[CH:1]=C1Br
bonds: broken C1–S2
barrier: 6 ± 1 kcal/mol

reactant: C[S:4][CH:1]1C(=O)C=CC([O-])=[C:2]1[Br:3]
product: C[S:4][C:2]1=[CH:1]C(=O)C=CC1=O.[Br-:3]
bonds: broken C1–S4, C2–Br3; formed C2–S4
barrier: 44 ± 1 kcal/mol

reactant: O=C1C=CC([O-])=C(Br)[CH:1]1[S:3][CH3:2]
product: O=C1C=CC(=O)[C:1]([SH:3])=C1Br.[CH3-:2]
bonds: broken C1–H4, C2–S3; formed H4–S3
barrier: 62 ± 2 kcal/mol


reactant: CNC(=O)CC(C)/C(=[N:1]\C)[CH3:2]
product: CNC(=O)CC(C)C([NH:1]C)=[CH2:2]
bonds: broken C2–H3; formed N1–H3
barrier: 65 ± 1 kcal/mol


reactant: C=NC#[C:1][C:2](Br)(C(=N)F)[SiH3:3]
product: C=[N+]=C=[C:1](/[C:2](Br)=C(\[NH-])F)[SiH3:3]
bonds: broken C2–Si3; formed C1–Si3
barrier: 40 ± 1 kcal/mol

reactant: F[C:3](C([SiH3])(Br)[C:2]#CN=[CH2:1])=[NH:4]
product: F[C@@:3]12[C@]([SiH3])(Br)[C:2]1=C=N[CH2:1][NH:4]2
bonds: formed C1–N4, C2–C3
barrier: 47 ± 1 kcal/mol

reactant: N=C(F)C(Br)([C:2]#CN=[CH2:1])[SiH3:3]
product: N=C(F)C1(Br)[C:2](=C=N[CH3:1])[SiH2:3]1
bonds: broken Si3–H4; formed C1–H4, C2–Si3
barrier: 48 ± 1 kcal/mol

reactant: C=NC#[C:1]C(Br)(C(=N)F)[SiH3:2]
product: C=N[C][C@@H:1]1[C@@](Br)(C(=N)F)[SiH2:2]1
bonds: broken Si2–H3; formed C1–Si2, C1–H3
barrier: 58 ± 1 kcal/mol

reactant: C=N[C:1]#[C:2][C:3](Br)(C(F)=[NH:5])[SiH3:4]
product: C=N[CH:1]1[C:2]([SiH3:4])=[C:3](Br)C(F)=[N:5]1
bonds: broken C3–Si4, N5–H6; formed C1–N5, C1–H6, C2–Si4
barrier: 67 ± 1 kcal/mol


reactant: C[C@@H](Cl)[C@@]1(C)C[O:1][C@@H:2]1[CH3:3]
product: C[C@@H](Cl)[C@@](C)(C[OH:1])[CH:2]=[CH2:3]
bonds: broken O1–C2, C3–H4; formed O1–H4
barrier: 64 ± 1 kcal/mol

reactant: C[C@@H](Cl)[C@@:1]1(C)[CH2:2][O:3][C@@H:4]1C
product: CC(Cl)[C:1](C)=[CH2:2].C[CH:4]=[O:3]
bonds: broken C1–C4, C2–O3
barrier: 67 ± 1 kcal/mol

reactant: C[C@@H](Cl)[C@@:1]1(C)[CH2:2][O:3][C@@H:4]1C
product: CC(Cl)/[C:1](C)=[CH:4]/C.[CH2:2]=[O:3]
bonds: broken C1–C2, O3–C4
barrier: 71 ± 2 kcal/mol


reactant: C=CCC(/C(=C\[OH:2])SC)=[O:1]
product: C=CC/C(=C(/C=[O:2])SC)[OH:1]
bonds: broken O2–H3; formed O1–H3
barrier: 3 ± 1 kcal/mol

reactant: C=C[CH2:1][C:2](=O)/C(=C\[OH:3])SC
product: C=C[CH3:1].CSC(C=[O:3])=[C:2]=O
bonds: broken C1–C2, O3–H4; formed C1–H4
barrier: 64 ± 1 kcal/mol

reactant: C=C[CH2:1]C(/C(=C\O)SC)=[O:2]
product: C=C/[CH:1]=C(/C(=C\O)SC)[OH:2]
bonds: broken C1–H3; formed O2–H3
barrier: 68 ± 1 kcal/mol

reactant: C=[CH:1][CH2:2][C:3](=O)/C(SC)=[CH:4]\O
product: C=[C:1]=[CH2:2].CSC(=[C:3]=O)[CH2:4]O
bonds: broken C1–H5, C2–C3; formed C4–H5
barrier: 90 ± 1 kcal/mol

reactant: C=CCC(=O)/C(=C\[OH:1])[S:2][CH3:3]
product: C=CCC(=O)C(C=[O:1])=[S:2].[CH4:3]
bonds: broken O1–H4, S2–C3; formed C3–H4
barrier: 94 ± 1 kcal/mol


reactant: CP[C:4](F)=[CH2:3].C[CH:1]=C(O)[OH:2]
product: CP[C@@:4](F)([C@@H:1](C)C(O)=[O:2])[CH3:3]
bonds: broken O2–H5; formed C1–C4, H5–C3
barrier: 21 ± 1 kcal/mol

reactant: CP[C:4](F)=[CH2:3].C[CH:1]=C(O)[OH:2]
product: CP[C@@H:4](F)[CH2:3][C@H:1](C)C(O)=[O:2]
bonds: broken O2–H5; formed C1–C3, H5–C4
barrier: 23 ± 1 kcal/mol

reactant: C[CH:1]=[C:2](O)O.C[PH:4]C(F)=[CH2:3]
product: C[CH:1]([CH:2](O)O)[CH2:3]/C(F)=[P:4]/C
bonds: broken P4–H5; formed C1–C3, C2–H5
barrier: 36 ± 1 kcal/mol

reactant: CP[C:4](F)=[CH2:3].O[C:2](O)=C[CH3:1]
product: CP[C:4](F)([C:2](O)(O)C=[CH2:1])[CH3:3]
bonds: broken C1–H5; formed C2–C4, H5–C3
barrier: 43 ± 1 kcal/mol


reactant: O=C1C/[C:3]1=[CH:4]\Cl.O[C:2](P)=C=C=[CH2:1]
product: O=C1C[C@@:3]12[CH2:1]C#C[C@@:2](O)(P)[C@@H:4]2Cl
bonds: formed C1–C3, C2–C4
barrier: 21 ± 1 kcal/mol

reactant: O=C1C/[C:3]1=[CH:4]\Cl.O[C:2](P)=C=C=[CH2:1]
product: O=C1C[C@@:3]12[C@@:2](O)(P)C#C[CH2:1][C@@H:4]2Cl
bonds: formed C1–C4, C2–C3
barrier: 23 ± 1 kcal/mol


reactant: C[S:1][C:2](C)(C)[CH:3](C)C
product: C[C:2](C)=[C:3](C)C.C[SH:1]
bonds: broken S1–C2, C3–H4; formed S1–H4
barrier: 64 ± 1 kcal/mol

reactant: CC(C)[C:2](C)([S:1]C)[CH3:3]
product: CC(C)[C:2](C)=[CH2:3].C[SH:1]
bonds: broken S1–C2, C3–H4; formed S1–H4
barrier: 66 ± 1 kcal/mol

reactant: CC(C)[C:3](C)(C)[S:2][CH3:1]
product: CC(C)[CH:3](C)C.[CH2:1]=[S:2]
bonds: broken C1–H4, S2–C3; formed C3–H4
barrier: 71 ± 2 kcal/mol

reactant: CS[C:1](C)([CH3:2])[CH:3](C)C
product: CS[C:1](C)=[C:3](C)C.[CH4:2]
bonds: broken C1–C2, C3–H4; formed C2–H4
barrier: 116 ± 1 kcal/mol


reactant: BrC[CH:3]1C=[N:4]O1.N[C:1]1=[C:2](F)CC1
product: N[C@:1]1([N:4]2C=[C:3](CBr)O2)CC[C@@H:2]1F
bonds: broken C3–H5; formed C1–N4, C2–H5
barrier: 34 ± 1 kcal/mol

reactant: BrCC1C=[N:3][O:4]1.F[C:2]1=C([NH2:1])CC1
product: F[C@:2]1(/[N:3]=C\[C@@H](CBr)[OH:4])CCC1=[NH:1]
bonds: broken N1–H5, N3–O4; formed C2–N3, H5–O4
barrier: 39 ± 2 kcal/mol


reactant: C/[CH:1]=N/C(N)=[S:2].CN1CC[BH:3]1
product: CN1CC[B:3]1[CH:1](C)/N=C(/N)[SH:2]
bonds: broken B3–H4; formed C1–B3, S2–H4
barrier: 27 ± 1 kcal/mol

reactant: C/[CH:1]=N/C(N)=[S:2].CN1B[CH2:3]C1
product: CN1B[C@@H:3]([C@@H:1](C)/N=C(/N)[SH:2])C1
bonds: broken C3–H4; formed C1–C3, S2–H4
barrier: 36 ± 1 kcal/mol

reactant: C/[CH:1]=N/C(N)=[S:2].CN1BC[CH2:3]1
product: CN1BC[CH:3]1[S:2]/C(N)=N\[CH2:1]C
bonds: broken C3–H4; formed C1–H4, S2–C3
barrier: 47 ± 1 kcal/mol

reactant: B1CCN1[CH3:3].C/[CH:1]=N/C(N)=[S:2]
product: C[CH2:1]/N=C(/N)[S:2][CH2:3]N1BCC1
bonds: broken C3–H4; formed C1–H4, S2–C3
barrier: 50 ± 1 kcal/mol